Computed reactions and barriers (electronic energies, gas phase; reactants and products apart)

reactant: O=[C:1]1[O:2][N:3]([SH:4])C(Cl)(Cl)[S:5]1
product: ClC(Cl)([N:3]=[S:4])[SH:5].O=[C:1]=[O:2]
bonds: broken C1-S5, O2-N3, S4-H6; formed S5-H6
barrier: 115 ± 3 kJ/mol
reaction energy: -86 ± 9 kJ/mol

reactant: O=[C:1]1[O:2][N:3](S)C(Cl)(Cl)[S:4]1
product: O=[C:1]=[O:2].S[N:3]1C(Cl)(Cl)[S:4]1
bonds: broken C1-S4, O2-N3; formed N3-S4
barrier: 129 ± 9 kJ/mol
reaction energy: -85 ± 3 kJ/mol

reactant: O=[C:1]1[O:2]N(S)[C:3](Cl)(Cl)[S:4]1
product: O=[C:1]=[S:4].S[N+]([O-:2])=[C:3](Cl)Cl
bonds: broken C1-O2, C3-S4
barrier: 136 ± 3 kJ/mol
reaction energy: 52 ± 3 kJ/mol

reactant: O=[C:1]1SC(Cl)(Cl)[N:3]([SH:4])[O:2]1
product: O=[C:1](SC(Cl)(Cl)[N:3]=[O:2])[SH:4]
bonds: broken C1-O2, N3-S4; formed C1-S4
barrier: 223 ± 3 kJ/mol
reaction energy: 52 ± 3 kJ/mol

* * *

reactant: C/[C:1](Br)=N\C=[C:2]=S
product: C[C:1]1(Br)N=C[C:2]1=S
bonds: formed C1-C2
barrier: 134 ± 2 kJ/mol
reaction energy: -1 ± 2 kJ/mol

reactant: S=[C:2]=C/N=C(/Br)[CH3:1]
product: S=[CH:2]/C=N\C(Br)=[CH2:1]
bonds: broken C1-H3; formed C2-H3
barrier: 144 ± 2 kJ/mol
reaction energy: 10 ± 2 kJ/mol

reactant: S=[C:3]=C/N=[C:2](/Br)[CH3:1]
product: S=[C:3]1C=N[CH:2](Br)[CH2:1]1
bonds: broken C1-H4; formed C1-C3, C2-H4
barrier: 342 ± 2 kJ/mol
reaction energy: -97 ± 2 kJ/mol

* * *

reactant: C#C[C:2](O)=[C:1]=O.C[C@]1(F)[C:3]2=C[C@H:4]12
product: C#C[C@:2]1(O)[C:1](=O)[C@@:3]12C=[CH:4][C@@]2(C)F
bonds: broken C3-C4; formed C1-C3, C2-C3
barrier: 18 ± 4 kJ/mol
reaction energy: -247 ± 4 kJ/mol